Computed reactions and their energies (electronic energies, gas phase; relative to the pair in contact; products in contact; ±0.7 kcal/mol)

CC(=O)[O-:2].O=C(F)[CH2:1]c1cccs1 → CC(=O)[OH:2].[O-]/C(F)=[CH:1]/c1cccs1 (hydrogen transfer between molecules): broken C1–H3; formed H3–O2; reaction energy 2.7 kcal/mol


O=C(F)CC1[CH2:1][O:2]1.[N-]=[N+]=[N-:3] → [N-]=[N+]=[N:3][CH2:1]C(CC(=O)F)[O-:2] (two become one): broken C1–O2; formed C1–N3; reaction energy 0.5 kcal/mol

O=[C:1](CC1CO1)[F:2].[N-]=[N+]=[N-:3] → [F-:2].[N-]=[N+]=[N:3][C:1](=O)CC1CO1 (substitution at carbon): broken C1–F2; formed C1–N3; reaction energy 15.4 kcal/mol

O=C(F)C[CH:1]1C[O:2]1.[N-]=[N+]=[N-:3] → [N-]=[N+]=[N:3][CH:1](CC(=O)F)C[O-:2] (two become one): broken C1–O2; formed C1–N3; reaction energy 4.0 kcal/mol

F[C:1](CC1CO1)=[O:2].[N+](=[N-:3])=[N-:4] → F[C@@:1]1(C[C@H]2CO2)[O:2][N-:4]N=[N:3]1 ([3+2] cycloaddition): formed C1–N3, O2–N4; reaction energy 21.6 kcal/mol

O=C(F)C[CH:1]1O[CH2:2]1.[N+](=[N-:3])=[N-:4] → O=C(F)C[CH:1]1O[CH2:2][N:4]=N[N-:3]1 (two become one): broken C1–C2; formed C1–N3, C2–N4; reaction energy -0.1 kcal/mol